[1,3] shift of a group, calculated (electronic energies, gas phase; closed-shell steps only)

reaction energy in eV
C=C1[C@H](N)[C@]12N/C2=C\Cl | C=C1[C@H](N)[C@]12C(=N)[C@H]2Cl | -0.34 ± 0.03
C#CC1(C=O)C(=C)C1=S | C#C/C(C=O)=C1\SC1=C | -0.84 ± 0.03
O=C1CC(CCl)C(=O)N1 | N=C1CC(CCl)C(=O)O1 | 0.82 ± 0.03
O=C=C1OCC1[SiH3] | O=C([SiH3])C1=CCO1 | -0.35 ± 0.02
C[C@H]1OC=C2[C@@H]1[C@H]2F | C[C@@H]1[C@H]2[C@@H](F)[C@]21C=O | -0.98 ± 0.02
O=C1CC([N+](=O)[O-])C(=O)N1 | O=C1CC=[N+]([O-])OC(=O)N1 | 0.91 ± 0.03
COCC1CC(=O)NC1=O | COCC1CC(=N)OC1=O | 0.83 ± 0.03
O=C1CC(C2CCC2)C(=O)N1 | N=C1CC(C2CCC2)C(=O)O1 | 0.78 ± 0.03
O/C=C\C1(CO)CC1 | OCC1=CC(O)CC1 | -0.77 ± 0.01
O=C1CC(CF)C(=O)N1 | N=C1CC(CF)C(=O)O1 | 0.90 ± 0.03